Computed reactant, transition state and product (electronic energies, gas phase; ±0.8 kcal/mol)

CCC(=N)[C@@H]1C(=O)ON2C[C@@H]12 → C=N/C=C/C(=N)CC.O=C=O (loss of carbon dioxide)

21
reactant, positions in Å
C -0.93 -0.54 -1.92
C -1.76 0.28 -0.93
C -1.39 0.02 0.50
N -2.24 -0.50 1.29
C 0.03 0.35 0.98
C 0.65 1.54 0.26
O 0.26 2.67 0.22
O 1.80 1.16 -0.38
N 2.05 -0.26 -0.24
C 2.41 -0.53 1.17
C 1.02 -0.75 0.73
H -1.03 -1.61 -1.72
H -1.29 -0.35 -2.93
H 0.13 -0.28 -1.90
H -2.81 0.03 -1.02
H -1.64 1.34 -1.13
H -1.86 -0.61 2.23
H -0.03 0.62 2.03
H 3.08 -1.37 1.28
H 2.64 0.34 1.77
H 0.66 -1.75 0.53

21
transition state, 48 kcal/mol above the reactant
C -1.23 -0.46 -1.91
C -1.92 0.36 -0.82
C -1.35 0.13 0.55
N -2.11 -0.27 1.49
C 0.15 0.32 0.74
C 0.85 1.48 -0.08
O 0.23 2.50 -0.30
O 2.07 1.21 -0.39
N 2.26 -0.51 0.14
C 2.67 -0.69 1.41
C 0.98 -0.84 0.40
H -1.30 -1.52 -1.71
H -1.70 -0.26 -2.87
H -0.17 -0.19 -2.01
H -2.98 0.12 -0.77
H -1.81 1.42 -1.05
H -1.59 -0.38 2.36
H 0.33 0.65 1.77
H 3.65 -1.12 1.57
H 2.10 -0.35 2.27
H 0.61 -1.79 0.05

21
product, -41 kcal/mol relative to the reactant
C -1.57 -0.72 -1.83
C -1.97 0.21 -0.69
C -1.38 -0.15 0.65
N -2.17 -0.47 1.60
C 0.10 -0.07 0.84
C 1.40 2.65 -0.76
O 0.28 2.95 -0.64
O 2.51 2.35 -0.88
N 2.38 -0.78 0.48
C 2.81 -0.76 1.68
C 1.00 -0.88 0.28
H -1.81 -1.75 -1.59
H -2.12 -0.45 -2.73
H -0.51 -0.65 -2.05
H -3.06 0.20 -0.55
H -1.67 1.23 -0.93
H -1.63 -0.68 2.45
H 0.44 0.70 1.53
H 3.87 -0.62 1.85
H 2.15 -0.87 2.54
H 0.71 -1.64 -0.43

Bond lengths, start to saddle to product (Å; atoms in order): C5–C6 1.52, 1.59, 3.41; O8–N9 1.45, 1.81, 3.42; C10–C11 1.48, 1.97, 2.30